Calculated reaction path (electronic energies, gas phase; ±0.8 kcal/mol)

O=C(O)CC(CCl)c1ccccc1 → C=C(CC(=O)O)c1ccccc1.Cl (loss of hydrogen chloride)

24
reactant, positions in Å
C 0.04 1.40 0.69
C -0.24 1.80 1.99
C -0.24 0.87 3.02
C 0.04 -0.47 2.74
C 0.32 -0.86 1.44
C 0.32 0.06 0.40
C 0.61 -0.38 -1.02
C 1.87 0.33 -1.51
Cl 2.37 -0.27 -3.13
C -0.57 -0.12 -1.95
C -1.83 -0.80 -1.48
O -2.89 -0.28 -1.31
O -1.63 -2.12 -1.27
H 0.02 2.14 -0.10
H -0.46 2.84 2.20
H -0.46 1.17 4.03
H 0.03 -1.20 3.54
H 0.53 -1.90 1.22
H 0.81 -1.45 -1.00
H 1.71 1.40 -1.61
H 2.70 0.14 -0.84
H -0.79 0.94 -2.02
H -0.34 -0.49 -2.94
H -2.48 -2.48 -0.98

24
transition state, 63 kcal/mol above the reactant
C 0.07 1.61 0.88
C -0.10 1.81 2.25
C -0.07 0.72 3.11
C 0.14 -0.56 2.62
C 0.30 -0.76 1.25
C 0.27 0.33 0.38
C 0.43 0.13 -1.10
C 1.67 0.40 -1.69
Cl 2.46 -1.96 -1.92
C -0.82 0.15 -1.96
C -1.91 -0.75 -1.42
O -3.04 -0.41 -1.22
O -1.46 -2.00 -1.21
H 0.04 2.45 0.20
H -0.26 2.81 2.63
H -0.20 0.88 4.18
H 0.16 -1.40 3.29
H 0.47 -1.75 0.86
H 1.01 -0.97 -1.29
H 1.77 0.47 -2.76
H 2.54 0.60 -1.09
H -1.23 1.15 -2.01
H -0.58 -0.18 -2.97
H -2.21 -2.51 -0.88

24
product, 12 kcal/mol relative to the reactant
C -0.57 1.34 0.91
C -0.78 1.42 2.28
C -0.05 0.61 3.15
C 0.88 -0.28 2.63
C 1.09 -0.36 1.26
C 0.38 0.47 0.38
C 0.62 0.40 -1.08
C 1.81 0.06 -1.60
Cl 1.02 -3.49 -0.95
C -0.54 0.73 -1.99
C -1.77 -0.09 -1.71
O -2.89 0.33 -1.60
O -1.49 -1.41 -1.61
H -1.15 1.98 0.25
H -1.51 2.11 2.67
H -0.22 0.67 4.21
H 1.44 -0.93 3.29
H 1.79 -1.08 0.86
H 0.21 -2.53 -1.21
H 1.95 -0.01 -2.67
H 2.66 -0.13 -0.97
H -0.83 1.77 -1.92
H -0.25 0.54 -3.03
H -2.33 -1.86 -1.43

Bond lengths, start to saddle to product (Å; atoms in order): C7–H19 1.09, 1.26, 2.96; C8–Cl9 1.79, 2.50, 3.70; Cl9–H19 2.89, 1.86, 1.28


NC(=O)C(F)c1ccccc1 → N=C(O)C(F)c1ccccc1 ([1,3] hydrogen shift)

19
reactant, positions in Å
C -0.42 -0.79 1.09
C -1.02 -1.97 0.68
C -0.72 -2.51 -0.57
C 0.19 -1.86 -1.40
C 0.79 -0.68 -0.98
C 0.49 -0.14 0.26
C 1.10 1.16 0.69
F 1.51 1.09 2.00
C 0.16 2.37 0.56
N -0.63 2.35 -0.54
O 0.20 3.29 1.35
H -0.65 -0.37 2.06
H -1.72 -2.48 1.33
H -1.19 -3.43 -0.90
H 0.43 -2.28 -2.37
H 1.51 -0.19 -1.62
H 1.98 1.38 0.07
H -1.29 3.11 -0.64
H -0.83 1.48 -1.00

19
transition state, 47 kcal/mol above the reactant
C -0.42 -0.84 1.09
C -0.97 -2.05 0.70
C -0.65 -2.60 -0.54
C 0.23 -1.94 -1.38
C 0.80 -0.73 -0.98
C 0.47 -0.17 0.25
C 1.03 1.16 0.65
F 1.33 1.17 1.99
C 0.08 2.30 0.36
N -0.76 2.40 -0.63
O 0.04 3.38 1.04
H -0.67 -0.41 2.05
H -1.66 -2.57 1.36
H -1.08 -3.54 -0.84
H 0.50 -2.36 -2.34
H 1.50 -0.21 -1.63
H 1.95 1.36 0.10
H -0.85 3.52 0.06
H -1.00 1.65 -1.26

19
product, 11 kcal/mol relative to the reactant
C -0.50 -0.90 0.98
C -0.97 -2.13 0.52
C -0.52 -2.63 -0.70
C 0.39 -1.91 -1.46
C 0.85 -0.68 -0.99
C 0.41 -0.18 0.23
C 0.87 1.17 0.69
F 0.98 1.20 2.07
C -0.07 2.30 0.28
N -1.14 2.22 -0.38
O 0.41 3.48 0.70
H -0.84 -0.51 1.93
H -1.67 -2.70 1.12
H -0.89 -3.59 -1.05
H 0.74 -2.29 -2.40
H 1.57 -0.12 -1.58
H 1.86 1.40 0.28
H -0.24 4.14 0.42
H -1.36 1.26 -0.61

Bond lengths, start to saddle to product (Å; atoms in order): N10–H18 1.00, 1.33, 2.27; O11–H18 2.49, 1.33, 0.96